Computed barriers for different R in [R]C#C with methanethiolate (addition) (gas phase, electronic energies; relative to the pair in contact; lowest routes found; from a machine-learned potential)

R = benzyl: C#CCc1ccccc1.C[S-] → CS/C=[C-]\Cc1ccccc1

R,barrier / kcal/mol,reaction energy / kcal/mol
4-pyridyl,6.7 ± 0.7,-8.7 ± 0.7
formyl,7.7 ± 0.4,-11.4 ± 0.4
4-cyanophenyl,7.7 ± 0.9,-11.1 ± 0.9
methoxycarbonyl,9.5 ± 0.6,-8.7 ± 0.6
2-oxopropyl,17.3 ± 0.6,11.0 ± 0.6
benzyl,17.5 ± 0.8,12.9 ± 0.8